Calculated relative energies of isomers, kJ/mol (gas phase, electronic energies; best shapes found; ±2 kJ/mol)

| isomer | energy |
|---|---|
| O=C=C(Br)/N=C/Br | 0 |
| O=C=C=NC(Br)Br | 106 |
| O=C=C1C(Br)N1Br | 182 |